Computed activation energies (gas phase, electronic energies; relative to separate molecules; machine-learned potential, ±0.04 eV)

reaction, barrier (eV)
O/C=C/OC(F)(F)F.c1c[nH]cn1>>FC(F)(F)O/C=C/OC1CN=CN1  1.87
O/C=C/OC(F)(F)F.c1c[nH]cn1>>O/C(=C/OC(F)(F)F)C1N=CCN1  2.27
O/C=C/OC(F)(F)F.c1c[nH]cn1>>O/C=C(/OC(F)(F)F)C1C=NCN1  2.51